Loss of propene: 12 computed examples (electronic energies, gas phase; products apart; closed-shell steps only)

barrier, reaction energy in kJ/mol
C=C(Cl)OCCC | C=CC.CC(=O)Cl | 170 ± 2 | -20 ± 2
C=CCC(C)(O)C(=C)N | C=C(N)C(C)=O.C=CC | 170 ± 3 | 32 ± 3
CCCCC(=S)CCl | C=C(S)CCl.C=CC | 208 ± 2 | 110 ± 2
C=CCCCC#CC#N | C=CC.C=CC#CC#N | 223 ± 3 | 98 ± 3
CCCN(C)/C(N)=N/C | C/N=C(/N)NC.C=CC | 237 ± 3 | 97 ± 3
C=C(CC)C(F)CCC | C=CC.CC/C(C)=C\F | 253 ± 3 | 103 ± 3
C=C(CC)C(F)CCC | C=CC.CC/C(C)=C/F | 255 ± 3 | 102 ± 3
C=C(Cl)OCCC | C=C(O)Cl.C=CC | 273 ± 2 | 66 ± 2
CPB(C)OC(C)C | C=CC.CPB(C)O | 279 ± 2 | 75 ± 2
C/C=C\C(N)CCC | C=CC.CCCC=N | 321 ± 9 | 77 ± 2
CCCN(C)/C(N)=N/C | C/N=C(\N)NC.C=CC | 350 ± 3 | 70 ± 3
CS[Si](C)(C)C(C)C | C=CC.CS[SiH](C)C | 366 ± 2 | 130 ± 2